Calculated reactions, lowest barriers found (electronic energies, gas phase; products apart; closed-shell steps only; machine-learned potential)

reaction, reaction energy, barrier (kcal/mol)
C=C(CCl)CCC>>C=C.C=C(C)CCl  +25 ± 1  58 ± 1
C=C(CCl)CCC>>CCCC1(Cl)CC1  +6 ± 1  64 ± 2
C=C(CCl)CCC>>C=CCC(C)CCl  +1 ± 1  79 ± 1
C=C(CCl)CCC>>CCC[C@H]1C[C@H]1Cl  +8 ± 1  80 ± 1
C=C(CCl)CCC>>CC1(CCl)CCC1  +2 ± 1  99 ± 1
C=C(CCl)CCC>>ClCC1CCCC1  -14 ± 1  104 ± 1
C=C1OCNC=C1O>>CC1=C([O-])C=[NH+]CO1  +16 ± 1  45 ± 1
C=C1OCNC=C1O>>C=N/C=C(/O)C(=C)O  +5 ± 1  48 ± 1
C=C1OCNC=C1O>>C=[NH+]/C=C(/O)C(=C)[O-]  +31 ± 1  52 ± 1
C=C1OCNC=C1O>>C=N/C=C(/O)C(C)=O  -7 ± 1  56 ± 1
C=C1OCNC=C1O>>C=C=C(O)C=N.C=O  +40 ± 1  61 ± 1
C=C1OCNC=C1O>>C=C1OCNCC1=O  -5 ± 1  64 ± 1
C=C1OCNC=C1O>>C#C/C(O)=C\NCO  +29 ± 1  85 ± 1
CO/C=C/C(N)NN>>CO/C=C/C=N/N.N  +1 ± 1  56 ± 1
CO/C=C/C(N)NN>>CO/C=C/C([NH3+])[N-]N  +56 ± 1  57 ± 1
CO/C=C/C(N)NN>>CO/C=C/C=N.NN  +14 ± 1  61 ± 1
CO/C=C/C(N)NN>>CO/C=C/[C-](N)N[NH3+]  +66 ± 1  71 ± 1
CO/C=C/C(N)NN>>COC[C@H]1N[C@@H]1NN  +16 ± 1  89 ± 1
CC(=N)C1(Cl)CN1>>C=[NH+][C-](Cl)C(C)=N  +13 ± 1  44 ± 1
CC(=N)C1(Cl)CN1>>CC(=N)C1=NC1.Cl  +23 ± 1  46 ± 1
CC(=N)C1(Cl)CN1>>CC(=N)C(=N)CCl  -20 ± 1  59 ± 1
CC(=N)C1(Cl)CN1>>C=C(N)C1(Cl)CN1  +4 ± 1  72 ± 1
C=CPC(C)CCl>>C=CCCl.CC=P  +26 ± 1  53 ± 1
C=CPC(C)CCl>>CC(CCl)P1CC1  -5 ± 1  55 ± 2
C=CPC(C)CCl>>C=CPC(=C)C.Cl  +17 ± 1  59 ± 1
C=CPC(C)CCl>>C=CCCl.C=CP  +29 ± 1  68 ± 1
C=CPC(C)CCl>>C=CPC(Cl)CC  +1 ± 1  75 ± 1
C=CPC(C)CCl>>C.C=C/P=C\CCl  +20 ± 1  89 ± 2
C=CPC(C)CCl>>C=C/P=C\C.CCl  +22 ± 1  91 ± 1
C=CPC(C)CCl>>C[C@H]1PCC[C@H]1Cl  -21 ± 1  93 ± 1
C=CPC(C)CCl>>ClCC1CCCP1  -19 ± 1  96 ± 1
C/C=C1\BCNC1>>B/C(=C\C)CN=C  +20 ± 1  55 ± 1